Computed reactions, easiest found (gas phase, electronic energies; products apart; machine-learned potential)

**CN(F)C1=NCCC1**
- C=NC1=NCCC1.F: activation energy 46.7 ± 0.6 kcal/mol, ΔE -30.2 ± 0.6 kcal/mol
- C/N=C1/CCC=N1.F: activation energy 67.0 ± 2.1 kcal/mol, ΔE -33.5 ± 0.6 kcal/mol
- CN=C=NCCCF: activation energy 83.5 ± 2.1 kcal/mol, ΔE -25.6 ± 0.6 kcal/mol


**C/N=C1/BCOC1=O**
- C=NC1=C(O)OCB1: activation energy 31.4 ± 0.6 kcal/mol, ΔE -7.8 ± 0.6 kcal/mol
- C=[N+]1[BH-](CO)C1=C=O: activation energy 77.7 ± 0.7 kcal/mol, ΔE 31.1 ± 0.6 kcal/mol